Calculated reactions (gas phase, no zero-point energy; relative to separate molecules; closed-shell steps only)

C=C(/C(Cl)=C/C)C(C)(F)CO
  C[C@H]1CC([C@](C)(F)CO)=C1Cl   activation energy 41.2 ± 0.8 kcal/mol  (ring closure (ring of 4))
  C=C1[C@](C)(F)CO[C@]1(Cl)CC   activation energy 61.1 ± 0.8 kcal/mol
  C/C=C(\Cl)[C@]1(C)OC[C@]1(C)F   activation energy 70.5 ± 0.8 kcal/mol
  C/C=C(\Cl)[C@H]1COC[C@]1(C)F   activation energy 73.0 ± 0.8 kcal/mol
  C=C1[C@H](Cl)[C@@H](C)[C@H](O)[C@]1(C)F   activation energy 100.3 ± 0.8 kcal/mol

N=C/C(N)=C\Cl.OC1NCSN1
  OC1N=[S+]CN1.[NH-]/C=C(\N)CCl   activation energy 35.7 ± 2.2 kcal/mol  (hydrogen transfer between molecules)
  N=C[C@](N)(CCl)N1SCN[C@@H]1O   activation energy 42.0 ± 0.8 kcal/mol  (addition)
  N=C[C@H](N)[C@H](Cl)N1CSN[C@H]1O   activation energy 82.2 ± 0.8 kcal/mol  (addition)

CC(=O)C1=NN1.COC(Cl)N=O
  CO/C(Cl)=N\OC(C)(O)C1=NN1   activation energy 26.7 ± 0.9 kcal/mol  (addition)

CCC(=C=O)C(C)(Br)OC
  C=O.CC/C(C=O)=C(\C)Br   activation energy 54.9 ± 0.7 kcal/mol  (loss of formaldehyde)
  CBr.CCC(=C=O)C(C)=O   activation energy 56.3 ± 0.8 kcal/mol  (loss of bromomethane)
  CC[C@H]1C(=O)CO[C@@]1(C)Br   activation energy 56.6 ± 0.7 kcal/mol
  C=C(Br)OC.CCC#CO   activation energy 75.1 ± 0.7 kcal/mol
  C=C(Br)C(=C=O)CC.CO   activation energy 75.5 ± 0.7 kcal/mol  (loss of methanol)
  CCC1=C(O)COC1(C)Br   activation energy 77.4 ± 0.7 kcal/mol
  C=C.COC(C)(Br)C#CO   activation energy 78.9 ± 0.7 kcal/mol  (loss of ethylene)

N[C@H]1O[C@H]2C(=O)CN12
  N/C=N\CC(=O)C=O   activation energy 16.8 ± 0.6 kcal/mol
  NC=O.O=C1C=NC1   activation energy 33.5 ± 0.6 kcal/mol  (retro-[2+2] cycloaddition)
  N=CN(C=O)CC=O   activation energy 46.1 ± 0.6 kcal/mol

C[C@H]1O[C@@]1(F)C#N
  CC(F)C(=O)C#N   activation energy 52.7 ± 0.5 kcal/mol
  C=CC(O)(F)C#N   activation energy 59.5 ± 0.5 kcal/mol
  CC(C#N)C(=O)F   activation energy 63.0 ± 2.1 kcal/mol
  C=COC(F)=C=N   activation energy 66.8 ± 0.5 kcal/mol

CC1(O)OC1=S.CN(C)C(N)N
  CN(C)C(=N)N.C[C@]1(O)O[C@@H]1S   activation energy 21.1 ± 0.8 kcal/mol

CCCC(CC)SC(C)C
  C=CC.CCCC(S)CC   activation energy 72.0 ± 0.7 kcal/mol  (loss of propene)
  CCC.CCCC(=S)CC   activation energy 73.8 ± 2.1 kcal/mol

CC(C)(N)SS.N#COCO
  CC(C)(NC#N)SS.OCO   activation energy 44.3 ± 0.8 kcal/mol

C/N=C(/C)C(S)C=O
  CN[C@]1(C)S[C@@H]1C=O   activation energy 55.0 ± 0.6 kcal/mol
  C=N/C(C)=C/C=O.S   activation energy 56.3 ± 0.6 kcal/mol  (loss of hydrogen sulfide)
  C/N=C(C)\C(S)=C/O   activation energy 62.6 ± 0.6 kcal/mol  ([1,3] hydrogen shift)
  C/C=N/C.O=CC=S   activation energy 65.5 ± 2.1 kcal/mol
  C=C(NC)C(S)C=O   activation energy 65.9 ± 0.6 kcal/mol  ([1,3] hydrogen shift)
  C=N[C@]1(C)OC[C@@H]1S   activation energy 67.2 ± 0.6 kcal/mol
  C=C1[C@H](S)[C@H](O)N1C   activation energy 68.9 ± 0.6 kcal/mol
  C/N=C(/C)C=S.C=O   activation energy 112.1 ± 0.6 kcal/mol  (loss of formaldehyde)

CC[C@H](C)[C@@H](C)N(C)O
  CCC(C)/C(C)=N/C.O   activation energy 60.8 ± 0.6 kcal/mol  (loss of water)
  C=N[C@H](C)[C@@H](C)CC.O   activation energy 61.4 ± 0.6 kcal/mol  (loss of water)
  C/C=C(\C)CC.CNO   activation energy 74.1 ± 0.6 kcal/mol

C/N=C1C=CC\1=C\O
  CNC1=CC=C1C=O   activation energy 17.4 ± 0.6 kcal/mol  ([1,7] hydrogen shift)